Easiest reactions found, calculated (gas phase, electronic energies; reactants and products apart)

reaction, barrier, reaction energy (kJ/mol)
FC1=CC1.Oc1ccccc1 -> O=C1C=CC=CC1C1(F)CC1 | 92 ± 3 | -153 ± 3
FC1=CC1.Oc1ccccc1 -> O[C@]12C=C[C@H](C=C1)[C@@]1(F)C[C@@H]21 | 97 ± 3 | -97 ± 3
FC1=CC1.Oc1ccccc1 -> OC1=C[C@@H]2C=C[C@H]1[C@H]1C[C@@]21F | 107 ± 3 | -107 ± 3
FC1=CC1.Oc1ccccc1 -> O=C1C=CC=C[C@@H]1[C@H]1C[C@@H]1F | 116 ± 3 | -143 ± 3
FC1=CC1.Oc1ccccc1 -> O=C1C=CC=C[C@@H]1[C@@H]1C[C@H]1F | 116 ± 3 | -144 ± 3
CO/C(C)=C(/N)Cl -> COC(C)=C=N.Cl | 183 ± 2 | +106 ± 2
CO/C(C)=C(/N)Cl -> COC(C)C(=N)Cl | 279 ± 2 | -37 ± 2
CO/C(C)=C(/N)Cl -> C.CO[C]C(=N)Cl | 402 ± 2 | +252 ± 2
OCC1CON=C=C1O -> C=O.N#C/C(O)=C/CO | 9 ± 3 | -229 ± 3
OCC1CON=C=C1O -> O=C1C=NOCC1CO | 105 ± 3 | -213 ± 3
CC(=O)O.N#CCC1=CC1 -> CC(=O)OC1(CC#N)CC1 | 98 ± 3 | -169 ± 3
CC(=O)O.N#CCC1=CC1 -> C=C(O)O[C@@H]1C[C@H]1CC#N | 161 ± 3 | -55 ± 3
CC(=O)O.N#CCC1=CC1 -> C=C(O)OC(=N)CC1=CC1 | 189 ± 3 | +92 ± 3
CC(=O)O.N#CCC1=CC1 -> CC(=O)OC(=N)CC1=CC1 | 226 ± 3 | -7 ± 3
BC(C)CCC.C#CSC(F)=S -> CCCC(C)/[BH-]=C/C=[S+]\C(F)=S | 2 ± 4 | -226 ± 4
BC(C)CCC.C#CSC(F)=S -> CCCC(C)BC[C]SC(F)=S | 46 ± 4 | -25 ± 4
BC(C)CCC.C#CSC(F)=S -> BC(CCC)CC[C]SC(F)=S | 265 ± 9 | +32 ± 4
BC(C)CCC.C#CSC(F)=S -> B[C@@H](C)C[C@@H](C)/C=C/SC(F)=S | 315 ± 9 | -197 ± 4
CN(C)C1COCO1 -> C=O.CN(C)C1CO1 | 198 ± 2 | +159 ± 2
CN(C)C1COCO1 -> C[NH+](C)C1[CH-]OCO1 | 283 ± 2 | +270 ± 2
CN(C)C1COCO1 -> C1=[O+][CH-]CO1.CNC | 354 ± 3 | +333 ± 9
CN(C)C1COCO1 -> C=C(OCO)N(C)C | 366 ± 2 | +16 ± 2
CN(C)C1COCO1 -> CC(OC=O)N(C)C | 370 ± 9 | -82 ± 2
CN(C)C1COCO1 -> COC(C=O)N(C)C | 379 ± 9 | +31 ± 2